Computed reactions, easiest found (gas phase, no zero-point energy; products apart; closed-shell steps only; machine-learned potential)

Reactions of CC1SCN1N=S
  CC([S-])[N+]1=NSC1   ΔE = +31 ± 1 kcal/mol; Ea = 33 ± 1 kcal/mol
  CC1SN=[N+]1C[S-]   ΔE = +29 ± 1 kcal/mol; Ea = 36 ± 1 kcal/mol
  C=CSC/N=N/S   ΔE = +5 ± 1 kcal/mol; Ea = 43 ± 1 kcal/mol
  C=[N+](N=S)C(C)[S-]   ΔE = +36 ± 2 kcal/mol; Ea = 44 ± 2 kcal/mol
  C=NN=S.CC=S   ΔE = +36 ± 1 kcal/mol; Ea = 45 ± 2 kcal/mol
  C=CSC/N=N\S   ΔE = +7 ± 1 kcal/mol; Ea = 54 ± 1 kcal/mol

Reactions of CC/N=C(\N)CC(C)=O
  C=C(C)O.CCN=C=N   ΔE = +35 ± 1 kcal/mol; Ea = 57 ± 1 kcal/mol
  C.C=NC(=N)CC(C)=O   ΔE = +27 ± 1 kcal/mol; Ea = 69 ± 1 kcal/mol
  C=C(O)C/C(N)=N/CC   ΔE = +10 ± 1 kcal/mol; Ea = 74 ± 1 kcal/mol

Reactions of C=N[C@@](F)(C(C)=O)[C@@H](C)CS
  C=N[C@]1(F)[C@@H](C)CS[C@]1(C)O   ΔE = -10 ± 1 kcal/mol; Ea = 36 ± 1 kcal/mol
  C/N=C(\F)C(C)=O.C=CCS   ΔE = +22 ± 1 kcal/mol; Ea = 57 ± 1 kcal/mol
  C=C1OCN[C@]1(F)[C@@H](C)CS   ΔE = +2 ± 1 kcal/mol; Ea = 58 ± 1 kcal/mol
  CC(=O)[C@@]1(F)[C@@H](C)CSN1C   ΔE = -2 ± 1 kcal/mol; Ea = 94 ± 2 kcal/mol